Calculated reactions, lowest barriers found (electronic energies, gas phase; products apart; ±4 kJ/mol)

**CS(=O)(=O)CC(N)(O)c1ccco1**

| product | reaction energy (kJ/mol) | barrier (kJ/mol) | kind |
|---|---|---|---|
| C=S(C)(=O)O.NC(=O)c1ccco1 | 187 | 203 |  |